Easiest reactions found, calculated (gas phase, electronic energies; reactants and products apart; machine-learned potential, ±0.6 kcal/mol)

reactant: C#CCN=C=N.F
product: C#CCNC(=N)F
barrier: 31.3 kcal/mol
reaction energy: -19.2 kcal/mol

reactant: C#CCN=C=N.F
product: C=C(F)CN=C=N
barrier: 47.0 kcal/mol
reaction energy: -28.1 kcal/mol

reactant: C#CCN=C=N.F
product: N=C=NC/C=C/F
barrier: 52.8 kcal/mol
reaction energy: -25.3 kcal/mol

reactant: C=N[C@@H](N)[C@@](O)(CO)N([SiH3])S
product: CN1[SiH2]N(S)[C@](O)(CO)[C@@H]1N
barrier: 41.9 kcal/mol
reaction energy: -32.5 kcal/mol

reactant: C=N[C@@H](N)[C@@](O)(CO)N([SiH3])S
product: C=NC(N)C(O)(CO)[NH+]([SiH3])[S-]
barrier: 42.2 kcal/mol
reaction energy: 8.5 kcal/mol

reactant: C=N[C@@H](N)[C@@](O)(CO)N([SiH3])S
product: C=N.N=CC(O)(CO)N([SiH3])S
barrier: 67.1 kcal/mol
reaction energy: 18.1 kcal/mol